Lowest calculated barriers found (gas phase, electronic energies; relative to separate molecules; from a machine-learned potential, ±2 kJ/mol)

{"reactant": "CC/C=C/C#N.P", "reactions_kj_mol": [{"product": "CCC(P)CC#N", "reaction_energy": -92, "barrier": 200, "type": "addition"}, {"product": "CC/C=C/C(=N)P", "reaction_energy": -24, "barrier": 222, "type": "addition"}]}

{"reactant": "CNC.N#C/C=C\\[SiH3]", "reactions_kj_mol": [{"product": "CN(C)C(C#N)C[SiH3]", "reaction_energy": -94, "barrier": 163, "type": "addition"}, {"product": "CN(C)C(=N)/C=C\\[SiH3]", "reaction_energy": -62, "barrier": 180, "type": "addition"}]}

{"reactant": "CS.N#C/C=C/CC(=O)O", "reactions_kj_mol": [{"product": "CSC(C=C=N)CC(=O)O", "reaction_energy": 14, "barrier": 180, "type": "addition"}, {"product": "CSC(CC#N)CC(=O)O", "reaction_energy": -97, "barrier": 214, "type": "addition"}]}